Isomers by computed energy, eV (gas phase, no zero-point energy; best shapes found; from a machine-learned potential, ±0.03 eV)

isomer,energy
CC1=CCC(C)(CN)S1,0.00
CC1(CN)CC=CCS1,0.23
C[C@@]1(CN)C[C@H]2C[C@H]2S1,0.56

isomer,energy
NO/N=C1\C/C(=C(/O)Cl)CO1,0.00
C=C(CO/C=N/[NH2+][O-])C(=O)Cl,0.06
C=C(CO/C=N/ON)C(=O)Cl,0.09